Computed reactions, easiest found (electronic energies, gas phase; closed-shell steps only; machine-learned potential)

product, barrier, reaction energy (kcal/mol)

**N=C1CCCSN1**
NC1=NSCCC1	42.5 ± 0.5	-5.8 ± 0.5
N=C(N)CCC=S	57.8 ± 0.5	3.7 ± 0.5
NC1=CCCSN1	67.8 ± 0.5	4.2 ± 0.5
N[C@]12C[C@H]1CSN2	89.0 ± 0.6	20.4 ± 0.5


**OC1=CN=C=C1**
O=C1C=C=NC1	60.9 ± 2.0	-14.7 ± 2.0
[O-]C1=C[N+]#CC1	61.6 ± 2.1	-9.2 ± 2.0
OC1=C=CN=C1	64.7 ± 2.1	3.6 ± 2.1
O=C1C=CN=C1	71.7 ± 2.1	-63.5 ± 2.1


**C=C/C=C\NC**
C/C=C\C=N\C	28.7 ± 0.4	-2.4 ± 0.4